Calculated reactions, lowest barriers found (gas phase, no zero-point energy; products apart, ions in contact; closed-shell steps only)

Reactions of C=C=C(Cl)N(C)OC
  C=C/C(Cl)=N\C.C=O   ΔE = -41.8 ± 0.6 kcal/mol   Ea = 29.8 ± 0.7 kcal/mol  (loss of formaldehyde)

Reactions of CS[C@@H]1SC(=O)[C@@H]1O
  CS/C=C\O.O=C=S   ΔE = -4.6 ± 0.6 kcal/mol   Ea = 32.9 ± 0.6 kcal/mol  (retro-[2+2] cycloaddition)
  CSC(=O)C(O)C=S   ΔE = 5.9 ± 0.6 kcal/mol   Ea = 42.9 ± 0.6 kcal/mol
  CSC(S)C=O.[C-]#[O+]   ΔE = 9.6 ± 0.6 kcal/mol   Ea = 47.2 ± 0.6 kcal/mol  (loss of carbon monoxide)
  CSC=S.O=C=CO   ΔE = 45.9 ± 0.6 kcal/mol   Ea = 49.9 ± 0.6 kcal/mol  (retro-[2+2] cycloaddition)
  CSC(S)C(O)=C=O   ΔE = 27.2 ± 0.6 kcal/mol   Ea = 64.7 ± 0.6 kcal/mol
  CSC(=S)C(O)C=O   ΔE = 3.8 ± 0.6 kcal/mol   Ea = 69.1 ± 0.6 kcal/mol

Reactions of C/N=C1/CC=C1OC
  C=CC(=C=NC)OC   ΔE = 9.2 ± 0.6 kcal/mol   Ea = 41.4 ± 0.6 kcal/mol  (ring opening)
  C=N[C]C/C=C/OC   ΔE = 27.0 ± 0.6 kcal/mol   Ea = 77.3 ± 0.6 kcal/mol
  C=NC1=C(OC)CC1   ΔE = -1.1 ± 0.6 kcal/mol   Ea = 85.7 ± 0.6 kcal/mol  ([1,5] hydrogen shift)
  CNC1=CC=C1OC   ΔE = 38.2 ± 0.6 kcal/mol   Ea = 88.7 ± 0.6 kcal/mol  ([1,3] hydrogen shift)

Reactions of CC[C@@H]1C(=O)O[C@H]1ON=S
  CC[C@@H]1C(=O)O[C@H]1[O-].N#[S+]   ΔE = 31.7 ± 2.1 kcal/mol   Ea = 32.3 ± 2.1 kcal/mol  (dissociation)
  CCC(C=O)C(=O)SN=O   ΔE = -3.7 ± 0.7 kcal/mol   Ea = 33.1 ± 0.7 kcal/mol
  CC/C=C/ON=S.O=C=O   ΔE = -9.2 ± 0.7 kcal/mol   Ea = 37.0 ± 0.7 kcal/mol  (retro-[2+2] cycloaddition)
  CCC1=COC1=O.O=NS   ΔE = 31.1 ± 0.7 kcal/mol   Ea = 55.1 ± 0.7 kcal/mol

Reactions of C=C=C([SiH3])C(C)(C)O
  CC#C[SiH3].CC(C)=O   ΔE = 3.9 ± 0.6 kcal/mol   Ea = 38.6 ± 0.6 kcal/mol  (loss of acetone)
  C=C(C)O.CC#C[SiH3]   ΔE = 14.9 ± 0.6 kcal/mol   Ea = 57.3 ± 0.6 kcal/mol
  C#CC([SiH3])=C(C)C.O   ΔE = 15.1 ± 0.6 kcal/mol   Ea = 67.1 ± 0.6 kcal/mol  (loss of water)
  C=C=C([SiH3])C(=C)C.O   ΔE = 12.9 ± 0.6 kcal/mol   Ea = 68.2 ± 0.6 kcal/mol  (loss of water)
  C=CC1([SiH3])OC1(C)C   ΔE = 5.3 ± 0.6 kcal/mol   Ea = 73.4 ± 0.6 kcal/mol
  C=C=C[SiH3].CC(C)=O   ΔE = 11.7 ± 0.6 kcal/mol   Ea = 78.6 ± 0.6 kcal/mol  (loss of acetone)
  C.C=C=C([SiH3])C(C)=O   ΔE = 5.0 ± 0.6 kcal/mol   Ea = 86.2 ± 0.6 kcal/mol  (loss of methane)

Reactions of C/C=C(\F)C(=O)C(C)SC
  C/C=C(O)/C(F)=C/C.C=S   ΔE = 37.1 ± 0.7 kcal/mol   Ea = 44.9 ± 0.7 kcal/mol
  C/C=C(F)/C(O)=C(/C)SC   ΔE = 11.6 ± 0.7 kcal/mol   Ea = 71.4 ± 0.7 kcal/mol  ([1,3] hydrogen shift)
  C=C/C(F)=C(\O)C(C)SC   ΔE = 12.8 ± 0.7 kcal/mol   Ea = 77.7 ± 0.7 kcal/mol  ([1,5] hydrogen shift)

Reactions of CC(CN(C)O)/N=N/C[SiH2]N
  C/N=C/C(C)/N=N/C[SiH2]N.O   ΔE = -22.4 ± 0.8 kcal/mol   Ea = 63.0 ± 0.8 kcal/mol  (loss of water)
  C/N=N/C(C)CN(C)O.N=[SiH2]   ΔE = 50.9 ± 0.8 kcal/mol   Ea = 87.9 ± 0.8 kcal/mol

Reactions of CN(CCCO)C(C)(C)O
  CC(C)=O.CNCCCO   ΔE = 9.1 ± 0.7 kcal/mol   Ea = 37.9 ± 0.7 kcal/mol  (loss of acetone)
  C=CCO.CNC(C)(C)O   ΔE = 17.8 ± 0.7 kcal/mol   Ea = 67.6 ± 0.7 kcal/mol
  C=O.CCN(C)C(C)(C)O   ΔE = 17.8 ± 0.7 kcal/mol   Ea = 92.8 ± 0.7 kcal/mol  (loss of formaldehyde)
  CC(O)CN(C)CCCO   ΔE = 3.9 ± 0.7 kcal/mol   Ea = 116.6 ± 0.7 kcal/mol